Calculated reactions (electronic energies, gas phase; relative to separate molecules; closed-shell steps only; machine-learned potential)

O=C1[C@H]2C[C@H]2C([NH2:1])=[N:2]1 → O=C1[C@H]2C[C@H]2C(=[NH:1])[NH:2]1 ([1,3] hydrogen shift): broken N1-H3; formed N2-H3; Ea = 47.6 ± 0.6 kcal/mol

NC1=N[C:1](=O)[C@H:2]2[CH2:3][C@@H:4]12 → N/C(N=[C:1]=O)=[CH:4]/[CH:2]=[CH2:3] (rearrangement): broken C1-C2, C3-C4; Ea = 54.1 ± 2.1 kcal/mol

C1[C@H:3]2C(=[O:2])N=C([NH2:1])[C@@H:4]12 → C1[CH:3]2C(=NC(=[NH:1])[CH2:4]1)[O:2]2 (rearrangement): broken N1-H5, C3-C4; formed O2-C3, C4-H5; Ea = 85.3 ± 0.6 kcal/mol

C[C:1]1([CH:2]=O)C[CH2:3]C=C1F → C[C:1]1=C(F)C=[CH:3]C1.O=[CH2:2] (loss of formaldehyde): broken C1-C2, C3-H4; formed C2-H4; Ea = 61.0 ± 0.7 kcal/mol

O=[CH:3][C:2]1([CH3:1])CCC=C1F → FC1=CCC[C:2]1=[CH2:1].O=[CH2:3] (loss of formaldehyde): broken C1-H4, C2-C3; formed C3-H4; Ea = 76.6 ± 0.7 kcal/mol

Br[C@@]12ON[C@@H]1[NH:3]2.Cl[C:2](P1CO1)=[O:1] → Cl[C@:2](P1CO1)([OH:1])[N:3]1[C@H]2NO[C@]21Br (addition): broken N3-H4; formed O1-H4, C2-N3; Ea = 39.8 ± 0.8 kcal/mol

CC(C)[C:1]1([F:2])OCO[NH:3]1 → CC(C)[C:1]1=[N:3]OCO1.[FH:2] (loss of hydrogen fluoride): broken C1-F2, N3-H4; formed F2-H4; Ea = 34.8 ± 0.6 kcal/mol

CC(C)C1(F)O[CH2:3][O:2][NH:1]1 → CC(C)C(F)(O[CH:3]=[O:2])[NH2:1] (rearrangement): broken N1-O2, C3-H4; formed N1-H4; Ea = 56.6 ± 2.1 kcal/mol

C[CH:1](C)[C:2]1(F)OCO[NH:3]1 → C[C:1](C)=[C:2](F)OCO[NH2:3] (rearrangement): broken C1-H4, C2-N3; formed N3-H4; Ea = 84.7 ± 0.6 kcal/mol

C/C(N)=[C:1](/[OH:2])[CH2:3]C=[O:4] → C(=[CH2:3])[OH:4].CC(N)=[C:1]=[O:2] (fragmentation): broken C1-C3, O2-H5; formed O4-H5; Ea = 45.4 ± 0.6 kcal/mol

C/[C:1](N)=[C:2](/O)[CH2:3]C=[O:4] → C[C@:1]1(N)[C@@H:2](O)[CH:3]=C[O:4]1 (rearrangement): broken C3-H5; formed C1-O4, C2-H5; Ea = 57.4 ± 0.6 kcal/mol

C/[C:1](N)=C(\C[CH:3]=[O:4])[OH:2] → C[C:1]1(N)C(=[O:2])C[CH2:3][O:4]1 (rearrangement): broken O2-H5; formed C1-O4, C3-H5; Ea = 66.4 ± 2.1 kcal/mol

C/C(N)=C(/O)[CH2:1]C=[O:2] → C/C(N)=C(O)\[CH:1]=C\[OH:2] ([1,3] hydrogen shift): broken C1-H3; formed O2-H3; Ea = 68.1 ± 0.6 kcal/mol

C/C(=C(\CC=O)[OH:2])[NH2:1] → CC(C(CC=O)=[O:2])=[NH:1].[H:3][H:4] (loss of hydrogen): broken N1-H3, O2-H4; formed H3-H4; Ea = 73.9 ± 0.6 kcal/mol

CC[C@@H:1](C)[C@H:2](CN(C)O)[Cl:3] → CC/[C:1](C)=[CH:2]/CN(C)O.[ClH:3] (loss of hydrogen chloride): broken C1-H4, C2-Cl3; formed Cl3-H4; Ea = 52.5 ± 0.7 kcal/mol

CC[C@@H](C)[C@@H:1]([Cl:2])[CH2:3]N(C)O → CCC(C)/[CH:1]=[CH:3]/N(C)O.[ClH:2] (loss of hydrogen chloride): broken C1-Cl2, C3-H4; formed Cl2-H4; Ea = 56.9 ± 0.7 kcal/mol

CC[C@@H](C)[C@@H](Cl)[CH2:1][N:2](C)[OH:3] → CC[C@@H](C)[C@@H](Cl)/[CH:1]=[N:2]/C.[OH2:3] (loss of water): broken C1-H4, N2-O3; formed O3-H4; Ea = 61.7 ± 0.7 kcal/mol

CC[C@H](C)[C@H](Cl)[CH2:1][N:2](C)[OH:3] → CC[C@H](C)[C@H](Cl)[CH3:1].C[N:2]=[O:3] (fragmentation): broken C1-N2, O3-H4; formed C1-H4; Ea = 111.3 ± 0.7 kcal/mol

CN[C@@H:1]1[CH2:2][C@@:3](C)(S)[O:4]1 → CN[CH:1]=[CH2:2].C[C:3](S)=[O:4] (retro-[2+2] cycloaddition): broken C1-O4, C2-C3; Ea = 29.0 ± 0.6 kcal/mol

CN[C@@H]1C[C@@:1](C)([SH:2])[O:3]1 → CNC(C[C:1](C)=[S:2])[OH:3] (rearrangement): broken C1-O3, S2-H4; formed O3-H4; Ea = 34.2 ± 0.6 kcal/mol

CN[C@@H:1]1[CH2:2][C@@:3](C)(S)[O:4]1 → CN[CH:1]=[O:4].C[C:3](S)=[CH2:2] (retro-[2+2] cycloaddition): broken C1-C2, C3-O4; Ea = 48.3 ± 0.6 kcal/mol

C=[C:1]=C(C)C(C(C)C)=[O:2] → C=[C:1]1C(C)=C(C(C)C)[O:2]1 (ring closure (ring of 4)): formed C1-O2; Ea = 42.9 ± 0.4 kcal/mol

CC(=C=[CH2:1])C(C(C)C)=[O:2] → C/C(C#[CH:1])=C(\C(C)C)[OH:2] ([1,5] hydrogen shift): broken C1-H3; formed O2-H3; Ea = 47.0 ± 0.4 kcal/mol

C=[C:1]=[C:2](C)C(=O)C(C)[CH3:3] → C=[CH:1][C@@:2]1(C)C(=O)[C@@H](C)[CH2:3]1 (rearrangement): broken C3-H4; formed C1-H4, C2-C3; Ea = 53.0 ± 2.0 kcal/mol

C=C=C(C)C(=[O:1])[CH:2](C)C → C=C=C(C)C([OH:1])=[C:2](C)C ([1,3] hydrogen shift): broken C2-H3; formed O1-H3; Ea = 72.5 ± 0.4 kcal/mol

C=[C:1]=C(C(=O)C(C)C)[CH3:2] → C=[CH:1]C(C(=O)C(C)C)=[CH2:2] ([1,3] hydrogen shift): broken C2-H3; formed C1-H3; Ea = 76.6 ± 0.4 kcal/mol